Calculated relative energies of isomers, kcal/mol (gas phase, electronic energies; best shapes found; ±0.6 kcal/mol)

C=CC1=CSSC1CC  0
CC[C@H]1SS[C@H]2CC=C12  16
C=C/C(C=S)=C(/S)CC  21
C=CC(C=S)C(=S)CC  24
C=CC(C=S)(C=S)CC  29

---

C[C@H]1CCN(C)[C@H]1N  0
CN1CCC(C)(N)C1  1
CCN(C)CC(C)=N  11
CC(=N)CCN(C)C  13
C=C(N)CN(C)CC  14
C[NH+]1C[CH-]C(C)(N)C1  70